Computed reactions, easiest found (gas phase, electronic energies; relative to the pair in contact; products in contact)

reaction, barrier, reaction energy (kcal/mol)
C=[N+]([O-])[O-].CS(=O)C1CO1 >> C=[N+]([O-])OCC([O-])S(C)=O  18.3 ± 0.7  -9.4 ± 0.7
C=[N+]([O-])[O-].CS(=O)C1CO1 >> CS(=O)C([O-])CC[N+](=O)[O-]  19.6 ± 0.7  -37.2 ± 0.8
C=[N+]([O-])[O-].CS(=O)C1CO1 >> CS(=O)C(C[O-])C[N+](=O)[O-]  22.7 ± 0.7  -21.2 ± 0.7
C=[N+]([O-])[O-].CS(=O)C1CO1 >> C=[N+]([O-])OC(C[O-])S(C)=O  26.3 ± 0.7  +6.5 ± 0.7
C=[N+]([O-])[O-].CS(=O)C1CO1 >> C=CS(C)=O.O=[N+]([O-])C[O-]  39.3 ± 0.7  -18.2 ± 0.7
C=[N+]([O-])[O-].CS(=O)C1CO1 >> C=N[O-].CS(=O)(=O)C1CO1  47.7 ± 0.8  -25.2 ± 0.7
C=[N+]([O-])[O-].CS(=O)C1CO1 >> C=[N+]([O-])OC1CO1.CS[O-]  57.5 ± 0.7  +17.4 ± 0.7
C=[N+]([O-])[O-].CS(=O)C1CO1 >> C=C([O-])S(C)=O.C=[N+]([O-])O  60.4 ± 2.1  -14.8 ± 0.7
C=[N+]([O-])[O-].O=C1C=CC(=O)C(Br)=C1 >> O=C1C=C(Br)C([O-])=CC1C[N+](=O)[O-]  6.0 ± 0.9  -14.2 ± 0.9
C=[N+]([O-])[O-].O=C1C=CC(=O)C(Br)=C1 >> O=C1C=CC(=O)C(C[N+](=O)[O-])=C1.[Br-]  6.1 ± 0.9  -42.1 ± 1.0
C=[N+]([O-])[O-].O=C1C=CC(=O)C(Br)=C1 >> C=[N+]([O-])OC1C(=O)C=CC([O-])=C1Br  11.8 ± 0.9  +10.5 ± 0.9
C=[N+]([O-])[O-].O=C1C=CC(=O)C(Br)=C1 >> C=[N+]([O-])OC1=CC(=O)C=CC1=O.[Br-]  20.1 ± 0.9  -15.7 ± 1.1